Calculated reactions, lowest barriers found (gas phase, no zero-point energy; relative to separate molecules; closed-shell steps only; machine-learned potential)

C=P.N#Cc1ccc(/C=C\CCl)cc1

| product | reaction energy (kcal/mol) | barrier (kcal/mol) | kind |
|---|---|---|---|
| ClC/C=C\C1=CC2CPN=C=C2C=C1 | 22.1 ± 1.0 | 35.2 ± 1.0 | [4+2] cycloaddition |

---

CC/C=C/CCl.O=[O+][O-]

| product | reaction energy (kcal/mol) | barrier (kcal/mol) | kind |
|---|---|---|---|
| CC[C@H]1OOO[C@@H]1CCl | -58.7 ± 1.0 | 2.4 ± 1.0 | [3+2] cycloaddition |
| CC/C=C/C(Cl)OOO | -45.9 ± 1.0 | 22.0 ± 2.2 | addition |
| OOOCC/C=C/CCl | -43.8 ± 1.0 | 27.7 ± 2.2 | addition |

---

O=CO.S/C=C/CCl

| product | reaction energy (kcal/mol) | barrier (kcal/mol) | kind |
|---|---|---|---|
| OC(O)C(C=S)CCl | -1.7 ± 0.6 | 28.9 ± 0.6 | addition |

---

CN(C)[C@H]1C[C@@H]1Cl

| product | reaction energy (kcal/mol) | barrier (kcal/mol) | kind |
|---|---|---|---|
| C/C(Cl)=C/N(C)C | -9.2 ± 0.5 | 72.3 ± 0.5 |  |